Substituent effects on [R]CC(=O)ON=CCN, computed (gas phase, electronic energies; products apart; lowest routes found; ±0.7 kcal/mol)

R = chloromethyl: NC/C=N/OC(=O)CCCl → N#CCN.O=C(O)CCCl

| R | barrier (kcal/mol) | reaction energy (kcal/mol) |
|---|---|---|
| H | 35.5 | -34.2 |
| dimethylphosphino | 38.3 | -33.7 |
| chloromethyl | 35.4 | -34.5 |
| fluoro | 34.2 | -34.0 |
| silyl | 34.9 | -34.3 |
| hydroxymethyl | 38.8 | -33.9 |
| dimethylamino | 36.4 | -36.0 |